Addition: 19 computed examples (gas phase, electronic energies; relative to the pair in contact; closed-shell steps only; machine-learned potential, ±3 kJ/mol)

reaction energy, barrier in kJ/mol
C[S-].N#CC1=CCC1 | CSC1CC[C-]1C#N | -6 | 2
C=[NH2+].CCC1=CCC1 | CCC1=CCC1C[NH3+] | -108 | 8
CC#[O+].COC(=O)C1=CCC1 | COC(=O)C1=CCC1C(C)=[OH+] | -110 | 23
C=[NH2+].OB(O)C1=CCC1 | [NH3+]CC1CC=C1B(O)O | -135 | 36
CC#CC1=CCC1.[CH2-]C#N | C[C-]=C=C1CCC1CC#N | -49 | 36
C=CC1=CCC1.[CH2-]C#N | [CH2-]/C=C1/CCC1CC#N | -50 | 38
C1=C(c2ccco2)CC1.[OH-] | OC1CC[C-]1c1ccco1 | -31 | 39
COC(=O)C1=CCC1.[C-]#N | COC([O-])(C#N)C1=CCC1 | 29 | 42
C#CCC1=CCC1.[CH2-]C#N | C#CCC1(CC#N)[CH-]CC1 | 21 | 63
C#CCC1=CCC1.C[S-] | CS/C=[C-]\CC1=CCC1 | 49 | 68
C=[NH2+].COCC1=CCC1 | COCC1=CCC1C[NH3+] | -108 | 70
C#CCC1=CCC1.[CH2-]C#N | C#CC[C-]1CCC1CC#N | -3 | 77
C=[NH2+].COCC1=CCC1 | COCC1(C[NH3+])C=CC1 | -91 | 87
C=[NH2+].ClCC1=CCC1 | C[NH2+]C1(CCl)C=CC1 | -85 | 102
C=[NH2+].OB(O)C1=CCC1 | C=[NH+][C@@H]1CC[C@H]1B(O)O | -111 | 124
FC(F)C1=CCC1.O=N[O-] | [O-]N(O)C1CCC1=C(F)F | 130 | 201
NCC1=CCC1.O=P([O-])(O)O | N/C=C1\CCC1P([O-])(O)(O)O | 172 | 238
C1=CCC1.O=P([O-])(O)O | [O-]P(O)(O)(O)C1C=CC1 | 158 | 255
OC1=CCC1.[C-]#N | [CH-]=NC1CC=C1O | 286 | 320